Isomers, calculated energies in kcal/mol (gas phase, electronic energies; best shapes found)

C=C/C(BO)=C\O  0
C=C/C=C(/O)BO  1 ± 1
O/B=C/C=C\CO  32 ± 1
OB[C@H]1[C@@H]2CO[C@H]12  34 ± 1
OBC1=CC1CO  39 ± 1

C=N/C(F)=C1\OCCC1=O  0
O=CC1=C(F)N=CCCO1  1 ± 1
O=C=C=C(F)NCCC=O  2 ± 1
O=C=C1OCCCN=C1F  4 ± 1
C=CC/N=C(/F)C(O)=C=O  15 ± 1
C=COC(=C=O)C(F)N=C  30 ± 1
O=C1C2=C(F)N1CCCO2  52 ± 1

CC1=N/C(=N/O)C(=N)O1  0
Cc1nc(N=O)c(N)o1  8 ± 1
C=C1NC(N=O)=C(N)O1  29 ± 1
CC1N=C(N=O)C(=N)O1  30 ± 2

C[C@H]1COC=C[C@H]1N  0
C=C(C)C(N)CC=O  5 ± 1
C=C(C)C(N)/C=C\O  7 ± 1
C[C@H]1CO[C@@H]2C[C@H]1N2  15 ± 1

C=C(OC)C(=O)OC  0
COC1=C(OC)OC1  51 ± 1
C=[O+][C-]1COC1OC  90 ± 1

C=C1C(=O)CN=C1F  0
CC1=C(F)N=CC1=O  8 ± 1
C=C1C(O)=CN=C1F  13 ± 1
C=C=C(F)/N=C\C=O  50 ± 1

C=C1C[C@H]2CC[C@@]2(CC)C1  0
C=C/C=C(\CC)CC(=C)C  9 ± 1
C=CC/C(=C/C)CC(=C)C  13 ± 1
C=C(C)CC1(CC)C=CC1  22 ± 1

CC(=O)c1ccccn1  0
C=C(O)c1ccccn1  8 ± 1
[O-]C1=C2[NH+]=CC=CC2C1  57 ± 1
OC1=C2C=CC(C=N2)C1  88 ± 1

N/C=C(\F)CN  0
N=CC(F)CN  1 ± 1
N[C@H]1C(F)[C@@H]1N  16 ± 1
N[C-]1[C@@H]([NH3+])[C@@H]1F  81 ± 1

CC/C=C(/O)C(=O)CC  0
C=CC(=O)C(CC)OC  18 ± 1
C=C/C(O)=C(/CC)OC  27 ± 1
CCC1(OC)CC=C1O  32 ± 1
C/C=C(/O)C1(OC)CC1  35 ± 1